Isomers by computed energy, kcal/mol (gas phase, electronic energies; best shapes found; from a machine-learned potential, ±0.7 kcal/mol)

isomer,energy
CC(C)C1OCCC1=N,0.0
CC(C)COCCC#N,1.5
CC(C)COCC=C=N,28.6
CC1(C)COCC[C]N1,43.6

isomer,energy
OC1=C2OCOC2CN[SiH2]1,0.0
O=C1C=C(OCO)CN[SiH2]1,1.4
O=C1[SiH2]NC=CC1OCO,4.4
O=C1[SiH2]NC[C@@H]2OCO[C@@H]12,5.9
O=C1[SiH2]NCC=C1OCO,6.4
O=C[SiH2]NCC1=COCO1,26.7
O=C[C@@H]1OCO[C@H]1C[NH+]=[SiH-],27.9
OC1=[SiH]NC[C@@H]2OCO[C@@H]12,36.2
NC[C@]12OCO[C@H]1C(=O)[SiH2]2,37.2

isomer,energy
C=C(OC)C(C)CC(N)=O,0.0
C=C(OC)C(C)C(=O)CN,19.0
C=C(OC)[C@@H](C)[C@H](O)C=N,25.6
C=C(OC)/C(C)=C\C(N)O,27.4
C=C(OC)[C@@H](C)[C@@H]1O[C@@H]1N,39.8

isomer,energy
CC1=C(OC=O)CNN=CO1,0.0
CC1=C(C2OO2)CNN=CO1,71.9
C=C1OC=NNC/C1=C\OO,77.7
CC1=C(C2OO2)C=[NH+][N-]CO1,83.1
CC1=C(C2OO2)CNN[C]O1,111.3

isomer,energy
CS(=O)(=O)COCCCl,0.0
C=S(=O)(O)COCCCl,46.3
CS(=O)(O)=COCCCl,52.7
CS1(=O)(OCCCl)CO1,57.6
CS1(=O)(O)COC1CCl,58.3

isomer,energy
CC/C(Cl)=C(/F)C=N,0.0
CCC1=C(F)C(Cl)N1,18.4
CCC1(Cl)NC=C1F,19.2
CC[C@@]1(Cl)N2C[C@@]21F,29.8